Calculated barriers (gas phase, no zero-point energy; relative to separate molecules; closed-shell steps only)

reactant: OC(F)N1C[SiH2]1
product: O/C=N/C[SiH2]F
barrier: 16 ± 1 kcal/mol

reactant: OC(F)N1C[SiH2]1
product: O/C=N\C[SiH2]F
barrier: 18 ± 1 kcal/mol

reactant: OC(F)N1C[SiH2]1
product: O[SiH2]C/N=C/F
barrier: 23 ± 1 kcal/mol

reactant: OC(F)N1C[SiH2]1
product: F.O=CN1C[SiH2]1
barrier: 26 ± 1 kcal/mol

reactant: OC(F)N1C[SiH2]1
product: C1N[SiH2]1.O=CF
barrier: 40 ± 1 kcal/mol

reactant: OC(F)N1C[SiH2]1
product: O/C=N/[SiH2]CF
barrier: 51 ± 1 kcal/mol


reactant: CCN[C@@H](OC)O[C@H](C)Cl
product: CC/N=C/OC(C)Cl.CO
barrier: 62 ± 1 kcal/mol

reactant: CCN[C@@H](OC)O[C@H](C)Cl
product: C=C.CO[C@H](N)O[C@H](C)Cl
barrier: 76 ± 1 kcal/mol

reactant: CCN[C@@H](OC)O[C@H](C)Cl
product: C=CCl.CCNC(O)OC
barrier: 81 ± 1 kcal/mol

reactant: CCN[C@@H](OC)O[C@H](C)Cl
product: CC=N.CCCl.COC=O
barrier: 89 ± 2 kcal/mol

reactant: CCN[C@@H](OC)O[C@H](C)Cl
product: C.CCNC(=O)OC(C)Cl
barrier: 104 ± 1 kcal/mol


reactant: COC1(N)CNOCN1
product: CO.N=C1CNOCN1
barrier: 51 ± 1 kcal/mol

reactant: COC1(N)CNOCN1
product: CO.NC1=NCONC1
barrier: 52 ± 1 kcal/mol

reactant: COC1(N)CNOCN1
product: COC1(N)C[NH+]([O-])CN1
barrier: 57 ± 2 kcal/mol

reactant: COC1(N)CNOCN1
product: COC(N)(CN)NC=O
barrier: 60 ± 2 kcal/mol

reactant: COC1(N)CNOCN1
product: COC(N)(C=N)NCO
barrier: 71 ± 2 kcal/mol

reactant: COC1(N)CNOCN1
product: COC(=N)CNOCN
barrier: 73 ± 1 kcal/mol

reactant: COC1(N)CNOCN1
product: CO[C@@]1(N)NCO[C@@H]1N
barrier: 82 ± 1 kcal/mol


reactant: B/C(C#CC)=C/O
product: BC(=C=CC)C=O
barrier: 34 ± 1 kcal/mol


reactant: CC(O)C=O.OCC(=S)C1=NOO1
product: C/C(O)=C\OSC(CO)C1=NOO1
barrier: 33 ± 1 kcal/mol

reactant: CC(O)C=O.OCC(=S)C1=NOO1
product: C[C@@H](C=O)O[C@]1(C(=S)CO)NOO1
barrier: 49 ± 1 kcal/mol


reactant: COC(=N)CCC(C)O
product: CO[C@@]1(N)CC[C@H](C)O1
barrier: 44 ± 1 kcal/mol

reactant: COC(=N)CCC(C)O
product: CNC(=O)CCC(C)O
barrier: 59 ± 1 kcal/mol

reactant: COC(=N)CCC(C)O
product: CC(O)CCC#N.CO
barrier: 65 ± 1 kcal/mol

reactant: COC(=N)CCC(C)O
product: C=CCCC(=N)OC.O
barrier: 71 ± 1 kcal/mol

reactant: COC(=N)CCC(C)O
product: CC(O)CC=C=N.CO
barrier: 79 ± 1 kcal/mol

reactant: COC(=N)CCC(C)O
product: C.COC(=N)CCC=O
barrier: 90 ± 1 kcal/mol

reactant: COC(=N)CCC(C)O
product: CC=O.CCC(=N)OC
barrier: 93 ± 1 kcal/mol

reactant: COC(=N)CCC(C)O
product: CCC(C)O.COC#N
barrier: 108 ± 1 kcal/mol


reactant: C=CNN=C.O=C=C(F)NO
product: C=CN=[N+]=C.[O-]/C=C(/F)NO
barrier: 41 ± 2 kcal/mol


reactant: CC(C)(SC=O)C(=O)O
product: CC1(C)SC(O)OC1=O
barrier: 48 ± 1 kcal/mol

reactant: CC(C)(SC=O)C(=O)O
product: C=C(C)C(=O)O.OC=S
barrier: 51 ± 1 kcal/mol

reactant: CC(C)(SC=O)C(=O)O
product: CC(C)=C(O)O.O=C=S
barrier: 56 ± 1 kcal/mol

reactant: CC(C)(SC=O)C(=O)O
product: CC(C)(S)C(=O)O.[C-]#[O+]
barrier: 60 ± 1 kcal/mol

reactant: CC(C)(SC=O)C(=O)O
product: C=C(C)C(=O)O.O=CS
barrier: 67 ± 2 kcal/mol

reactant: CC(C)(SC=O)C(=O)O
product: CC(C)C(=O)O.O=C=S
barrier: 76 ± 2 kcal/mol